Lowest calculated barriers found (gas phase, no zero-point energy; products apart; closed-shell steps only; machine-learned potential)

reaction, barrier, reaction energy (kcal/mol)
C=C=CCc1cccs1>>C#CCC1C=CSC1=C  46 ± 1  19 ± 1
C=C=CCc1cccs1>>C#C[C@H]1C[C@@]12CC=CS2  58 ± 1  28 ± 1
C=C=CCc1cccs1>>C=C/C=C/c1cccs1  64 ± 1  -19 ± 1
C=C=CCc1cccs1>>C=C=C/C=C1\C=CCS1  95 ± 1  11 ± 1
N#CCCC=C=COC(F)(F)F>>C=C=N/C(C=C)=C/OC(F)(F)F  46 ± 1  13 ± 1
N#CCCC=C=COC(F)(F)F>>N#C[C@H]1C[C@@H]1/C=C/OC(F)(F)F  50 ± 1  -9 ± 1
N#CCCC=C=COC(F)(F)F>>N#C[C@H]1C[C@@H]1/C=C\OC(F)(F)F  51 ± 1  -10 ± 1
N#CCCC=C=COC(F)(F)F>>C#C/C=C/CC#N.OC(F)(F)F  68 ± 1  10 ± 1
C=C=CCSC>>C=CC=C.C=S  40 ± 1  13 ± 1
C=C=CCSC>>C#CC=C.CS  62 ± 1  24 ± 1
C(=CCc1ccco1)=Cc1cccs1>>C1=C[C@H]2C3=CC[C@@]2(O1)[C@@H]1C=CSC1=C3  67 ± 1  41 ± 1
CC=C=C[SiH3]>>C#CC(C)[SiH3]  52 ± 1  5 ± 1
CC=C=C[SiH3]>>C/C=C/C=[SiH2]  56 ± 1  6 ± 1
CC=C=C[SiH3]>>CCC1=C[SiH2]1  57 ± 1  3 ± 1
CC=C=C[SiH3]>>CC1=CC1[SiH3]  66 ± 1  23 ± 1
CC=C=C[SiH3]>>C=C/C=C\[SiH3]  72 ± 1  -9 ± 1
CC=C=C[SiH3]>>C#CC=C.[SiH4]  77 ± 1  35 ± 1
NCC=C=CCCCO>>C#CCCCCO.C=N  53 ± 1  23 ± 1
NCC=C=CCCCO>>NC/C=C/C1CCCO1  54 ± 1  -21 ± 1
NCC=C=CCCCO>>NC/C=C1/CCCCO1  58 ± 1  -27 ± 1
NCC=C=CCCCO>>OCCC/C=C/C1CN1  59 ± 2  -1 ± 1
NCC=C=CCCCO>>[NH3+]CC#C[CH-]CCCO  64 ± 1  49 ± 1
NCC=C=CCCCO>>C=C=CCCCO.C=N  75 ± 1  22 ± 1
C=C=CCc1ccc(Cl)cc1>>C#CCC1C=C(Cl)C=CC1=C  51 ± 1  30 ± 1
C=C=CCc1ccc(Cl)cc1>>C=C1[C@H]2C[C@@]23C=C[C@]1(Cl)C=C3  68 ± 1  53 ± 1
C=C=CCc1ccc(Cl)cc1>>C=C1[C@H]2C=C3C[C@@H]1[C@H]3C=C2Cl  75 ± 1  51 ± 1
NCCC=C=CCF>>C=C/C=C/CF.C=N  48 ± 1  8 ± 1
NCCC=C=CCF>>C=CC#CCCN.F  66 ± 1  8 ± 1
NCCC=C=CCF>>C=C=C=CCCN.F  74 ± 1  19 ± 1